Calculated barriers (gas phase, no zero-point energy; relative to separate molecules)

O/C(=[C:3](/O)F)[SH:4].On1o[nH]snc(F)[c:1]1=[S:2]>>OC([C@@:3](O)(F)[C@:1]1([SH:2])C(F)=NSNON1O)=[S:4]
broken S4–H5; formed C1–C3, S2–H5
barrier 14.9 ± 2.3 kcal/mol

O/[C:4](S)=C(\F)[OH:3].On1o[nH]s[n:1][c:2](F)c1=S>>ON1ONS[NH:1][C@@:2](F)([C@@:4](O)(S)C(F)=[O:3])C1=S
broken O3–H5; formed N1–H5, C2–C4
barrier 21.0 ± 1.1 kcal/mol